Calculated reactions, lowest barriers found (gas phase, no zero-point energy; reactants and products apart; ±3 kJ/mol)

CC1=C(Br)[SiH2]1.N/C(=C/F)CS
- C=C1[SiH2][C@@]1(Br)[C@](N)(CF)CS: barrier 156 kJ/mol   reaction energy -58 kJ/mol
- CC1=C(Br)[SiH2]1.N=C(CF)CS: barrier 158 kJ/mol   reaction energy -14 kJ/mol
- C/C([SiH2]F)=C(Br)/C=C(/N)CS: barrier 159 kJ/mol   reaction energy -388 kJ/mol
- C[C@@]1(N/C(=C/F)CS)[SiH2][C@H]1Br: barrier 193 kJ/mol   reaction energy -64 kJ/mol

CCC1(Br)C[SiH2]C1
- C=C(CC)C[SiH2]Br: barrier 161 kJ/mol   reaction energy -119 kJ/mol
- CC1(CBr)C[SiH2]C1: barrier 250 kJ/mol   reaction energy 1 kJ/mol